Loss of hydrogen sulfide: 12 computed examples (gas phase, electronic energies; products apart; closed-shell steps only; machine-learned potential)

(barrier, reaction energy; kcal/mol)
CC(S)/C(OCN)=C(/N)O → C/C=C(/OCN)C(N)=O.S: 24.6 ± 0.7, -4.9 ± 0.7
NC1=C(CS)SCC1 → C=C1SCCC1=N.S: 33.9 ± 0.6, 16.4 ± 0.6
OC1(S)CCC=N1 → O=C1CCC=N1.S: 43.9 ± 0.5, 5.5 ± 0.5
C=CC(=C)C(O)S → C=CC(=C)C=O.S: 44.3 ± 0.5, 9.1 ± 0.5
NC1=C(CS)SCC1 → C=C1SCC=C1N.S: 54.0 ± 0.6, 15.0 ± 0.6
COC1=CCONC1S → COC1=CNOC=C1.S: 56.8 ± 0.7, 21.6 ± 0.6
C/N=C(\CS)c1ccc(Cl)cc1 → C=NC(=C)c1ccc(Cl)cc1.S: 57.9 ± 0.8, 19.8 ± 0.8
OC1(S)CCNS1 → OC1=CCNS1.S: 59.4 ± 0.5, 22.1 ± 0.5
CC(S)CCF → C=CCCF.S: 69.6 ± 0.5, 23.0 ± 0.4
C[C@H]([C@H](C)S)[C@H](C)CS → C=C[C@@H](C)[C@H](C)CS.S: 69.9 ± 0.7, 20.6 ± 0.6
C=C(/N=C/N)C(=O)CCS → C=CC(=O)C(=C)/N=C/N.S: 78.3 ± 0.7, 20.7 ± 0.7
C=C(NC)NC(CN)CS → C/N=C1\CCC(CN)N1.S: 79.3 ± 0.7, -4.1 ± 0.7